Lowest calculated barriers found (gas phase, no zero-point energy; products apart)

N[C@@]12C[C@@H]1C=N2
* NC1=NC=CC1, ΔE = -2.34 ± 0.02 eV, Ea = 0.54 ± 0.02 eV  (ring opening)
* NC12C=CN1C2, ΔE = 0.32 ± 0.02 eV, Ea = 1.32 ± 0.02 eV  ([1,3] shift of a group)
* C#N.NC1=CC1, ΔE = 0.54 ± 0.02 eV, Ea = 2.56 ± 0.09 eV  (retro-[2+2] cycloaddition)